Computed reactant, transition state and product (gas phase, electronic energies; ±0.5 kcal/mol)

O=C=C[C@H]1C[C@]2(O)CO[C@H]1C2 → C#CO.O[C@]12C=C[C@H](C1)OC2

Start (Å)
O -0.175 0.645 3.728
C 0.560 0.623 2.827
C 1.391 0.589 1.809
C 1.086 -0.101 0.505
C -0.197 -0.976 0.514
C -1.020 -0.386 -0.640
O -2.385 -0.712 -0.648
C -0.279 -0.671 -1.948
O 0.885 0.165 -1.871
C 0.766 0.888 -0.638
C -0.730 1.106 -0.496
H 2.317 1.130 1.942
H 1.957 -0.685 0.208
H -0.767 -0.872 1.439
H 0.022 -2.034 0.369
H -2.473 -1.668 -0.668
H 0.024 -1.716 -2.044
H -0.888 -0.387 -2.808
H 1.414 1.758 -0.685
H -1.027 1.498 0.475
H -1.157 1.702 -1.298

Saddle point (Å), 74 kcal/mol above the start
O -0.535 0.059 2.731
C 0.540 0.696 2.640
C 1.581 1.089 2.103
C 1.113 -0.282 0.286
C -0.064 -1.014 0.448
C -1.037 -0.412 -0.565
O -2.400 -0.679 -0.407
C -0.453 -0.726 -1.957
O 0.763 0.035 -1.993
C 0.801 0.779 -0.744
C -0.667 1.069 -0.482
H 2.512 1.599 2.037
H 2.107 -0.671 0.441
H -0.520 -0.533 1.725
H -0.037 -2.081 0.645
H -2.527 -1.630 -0.364
H -0.229 -1.783 -2.100
H -1.131 -0.378 -2.738
H 1.498 1.600 -0.854
H -0.869 1.500 0.495
H -1.119 1.660 -1.274

Product (Å), 57 kcal/mol from the start
O -0.046 0.513 2.923
C 1.030 1.244 2.799
C 2.009 1.939 2.717
C 0.970 -0.575 0.132
C -0.169 -1.283 0.219
C -1.162 -0.630 -0.721
O -2.522 -0.898 -0.545
C -0.591 -0.884 -2.140
O 0.612 -0.115 -2.166
C 0.693 0.532 -0.863
C -0.772 0.846 -0.582
H 2.876 2.547 2.670
H 1.935 -0.816 0.554
H -0.104 -0.069 2.146
H -0.324 -2.234 0.711
H -2.681 -1.830 -0.706
H -0.365 -1.936 -2.321
H -1.287 -0.516 -2.894
H 1.405 1.344 -0.929
H -0.963 1.238 0.414
H -1.220 1.477 -1.346

Bond lengths, start to saddle to product (Å; atoms in order): C3-C4 1.51, 2.32, 3.75; C5-H14 1.09, 1.44, 2.28; O1-H14 2.81, 1.17, 0.97


C/C=N\C1(C)C=C1C → C=C/N=C(\C)C(=C)C

Start (Å)
C 0.044 1.231 2.241
C -1.176 0.808 1.471
N -1.234 0.067 0.441
C 0.004 -0.449 -0.123
C 0.227 -1.884 0.296
C 1.124 0.469 -0.515
C 0.366 0.041 -1.482
C -0.032 0.021 -2.903
H 0.851 0.507 2.156
H 0.411 2.191 1.871
H -0.208 1.362 3.292
H -2.126 1.190 1.842
H 1.099 -2.295 -0.209
H -0.646 -2.488 0.051
H 0.383 -1.954 1.373
H 1.941 1.093 -0.196
H -1.067 0.349 -2.999
H 0.027 -0.992 -3.300
H 0.603 0.672 -3.500

Saddle point (Å), 48 kcal/mol above the start
C 0.108 0.837 2.254
C -1.210 0.641 1.750
N -1.420 0.194 0.534
C -0.435 -0.402 -0.157
C 0.028 -1.782 0.211
C 0.888 1.082 -0.416
C 0.180 0.340 -1.261
C 0.195 0.056 -2.722
H 0.773 -0.019 2.293
H 0.611 1.215 1.049
H 0.188 1.480 3.121
H -2.059 1.134 2.211
H 1.037 -1.970 -0.149
H -0.643 -2.507 -0.256
H -0.019 -1.939 1.287
H 1.790 1.642 -0.648
H -0.784 0.255 -3.158
H 0.428 -0.994 -2.910
H 0.935 0.676 -3.224

Product (Å), -30 kcal/mol from the start
C -0.304 0.067 3.087
C -1.021 0.602 2.095
N -0.534 0.929 0.827
C -0.140 0.051 -0.015
C -0.238 -1.440 0.169
C 1.077 1.716 -1.328
C 0.461 0.531 -1.292
C 0.377 -0.361 -2.497
H 0.728 -0.219 2.942
H 1.130 2.333 -0.444
H -0.736 -0.049 4.068
H -2.038 0.934 2.270
H 0.756 -1.889 0.122
H -0.823 -1.876 -0.639
H -0.691 -1.693 1.122
H 1.525 2.082 -2.242
H -0.659 -0.611 -2.733
H 0.908 -1.300 -2.343
H 0.811 0.135 -3.362

Bond lengths, start to saddle to product (Å; atoms in order): C1-H10 1.09, 1.36, 4.43; C4-C6 1.50, 2.01, 2.45; C6-H10 3.03, 1.50, 1.08